Computed activation energies (electronic energies, gas phase; closed-shell steps only; ±9 kJ/mol)

reaction, barrier (kJ/mol)
COC/C(=C/CC(=O)O)C1CC1 >> CC/C=C(\C=C\C(=O)O)COC  241